Computed reactions, easiest found (electronic energies, gas phase; reactants and products apart; closed-shell steps only; machine-learned potential)

reactant: CCCC(O)SN
product: CCCC=O.NS
barrier: 54.0 ± 0.5 kcal/mol
reaction energy: +17.8 ± 0.5 kcal/mol

reactant: CCCC(O)SN
product: CC/C=C/O.NS
barrier: 70.7 ± 0.5 kcal/mol
reaction energy: +26.3 ± 0.5 kcal/mol

reactant: CCCC(O)SN
product: CC/C=C/SN.O
barrier: 70.8 ± 0.5 kcal/mol
reaction energy: +15.0 ± 0.5 kcal/mol

reactant: CCCC(O)SN
product: CC/C=C\SN.O
barrier: 77.1 ± 0.5 kcal/mol
reaction energy: +15.2 ± 0.5 kcal/mol

reactant: CCCC(O)SN
product: CCC.NSC=O
barrier: 91.5 ± 0.5 kcal/mol
reaction energy: +8.9 ± 0.5 kcal/mol

reactant: CC1(O)OCO/C1=N/O
product: CC(=O)/C(=N\O)OCO
barrier: 46.7 ± 0.6 kcal/mol
reaction energy: +3.0 ± 0.7 kcal/mol

reactant: CC1(O)OCO/C1=N/O
product: CC(=O)OCOC#N.O
barrier: 49.9 ± 0.6 kcal/mol
reaction energy: -25.7 ± 0.7 kcal/mol

reactant: CC1(O)OCO/C1=N/O
product: C.O=C1OCO/C1=N/O
barrier: 76.9 ± 0.7 kcal/mol
reaction energy: +6.3 ± 0.6 kcal/mol

reactant: CC1(O)OCO/C1=N/O
product: C[C@]1(O)OCO[C@@H]1N=O
barrier: 81.6 ± 0.7 kcal/mol
reaction energy: +16.7 ± 0.6 kcal/mol

reactant: NC1=C(N)C(O)CCC1
product: NC1=CCCC=C1N.O
barrier: 59.0 ± 0.7 kcal/mol
reaction energy: +11.9 ± 0.6 kcal/mol

reactant: NC1=C(N)C(O)CCC1
product: N[C@H]1CCC[C@@H]2O[C@]12N
barrier: 62.1 ± 0.6 kcal/mol
reaction energy: +14.6 ± 0.6 kcal/mol

reactant: NC1=C(N)C(O)CCC1
product: N=C1CCCC(O)C1=N.[H][H]
barrier: 74.6 ± 0.7 kcal/mol
reaction energy: +29.7 ± 0.6 kcal/mol

reactant: NC1=C(N)C(O)CCC1
product: NC1=C([NH3+])[C-](O)CCC1
barrier: 81.2 ± 0.6 kcal/mol
reaction energy: +66.6 ± 0.7 kcal/mol

reactant: C1CSSCO1.CN(C)C(O)=S
product: CN(CCSSCCO)C(O)=S
barrier: 83.3 ± 0.8 kcal/mol
reaction energy: -14.8 ± 0.9 kcal/mol

reactant: CNOC(=O)C(C)F
product: C=N.CC(F)C(=O)O
barrier: 42.6 ± 0.6 kcal/mol
reaction energy: -19.8 ± 0.6 kcal/mol

reactant: CNOC(=O)C(C)F
product: C=CC(=O)ONC.F
barrier: 63.8 ± 0.6 kcal/mol
reaction energy: +11.0 ± 0.6 kcal/mol

reactant: CNOC(=O)C(C)F
product: CNO/C(O)=C(/C)F
barrier: 78.0 ± 0.6 kcal/mol
reaction energy: +25.4 ± 0.6 kcal/mol

reactant: C=C(C)N1[C@H](C)O[C@H]1CC
product: C/C=C\OC(C)N=C(C)C
barrier: 47.4 ± 0.7 kcal/mol
reaction energy: -6.8 ± 0.7 kcal/mol

reactant: COC(CN)N1NCC1=O
product: C=N.COC(CN)N=C=O
barrier: 51.0 ± 0.7 kcal/mol
reaction energy: -12.0 ± 0.7 kcal/mol

reactant: COC(CN)N1NCC1=O
product: CO/C(CN)=N/NCC=O
barrier: 71.7 ± 0.7 kcal/mol
reaction energy: +0.8 ± 0.7 kcal/mol

reactant: COC(CN)N1NCC1=O
product: COC(CN)NNC=C=O
barrier: 84.4 ± 0.7 kcal/mol
reaction energy: +25.4 ± 0.7 kcal/mol

reactant: COC(CN)N1NCC1=O
product: COC(CN)N1NC=C1O
barrier: 94.3 ± 0.7 kcal/mol
reaction energy: +31.3 ± 0.7 kcal/mol

reactant: COC(C)=[N+]=[N-]
product: C[C]OC.N#N
barrier: 8.6 ± 0.4 kcal/mol
reaction energy: -7.7 ± 0.4 kcal/mol

reactant: COC(C)=[N+]=[N-]
product: CC1=NNCO1
barrier: 34.2 ± 0.4 kcal/mol
reaction energy: -33.8 ± 0.4 kcal/mol

reactant: COC(C)=[N+]=[N-]
product: CC(=O)[N+](C)=[N-]
barrier: 38.7 ± 2.1 kcal/mol
reaction energy: -6.8 ± 0.4 kcal/mol

reactant: COC(C)=[N+]=[N-]
product: COC1(C)N=N1
barrier: 39.1 ± 2.0 kcal/mol
reaction energy: -4.3 ± 0.4 kcal/mol

reactant: FC#COCP.N=C=C1NN1
product: N=C(C1=NN1)/C(=C/F)OCP
barrier: 16.4 ± 0.8 kcal/mol
reaction energy: -85.2 ± 0.8 kcal/mol

reactant: C=C(CC)C1=C(C)C(N)S1
product: C=C(CC)C(=S)/C(C)=C/N
barrier: 12.2 ± 0.7 kcal/mol
reaction energy: -7.0 ± 0.7 kcal/mol

reactant: C=C(CC)C1=C(C)C(N)S1
product: C=C(CC)/C(S)=C(\C)C=N
barrier: 52.2 ± 0.7 kcal/mol
reaction energy: +0.7 ± 0.7 kcal/mol

reactant: C=C(CC)C1=C(C)C(N)S1
product: C=C(CC)C(=S)C(C)C=N
barrier: 56.7 ± 0.7 kcal/mol
reaction energy: +0.4 ± 0.7 kcal/mol

reactant: C=C(CC)C1=C(C)C(N)S1
product: C=C(CC)[C@H]1S[C@@H]2N[C@@]21C
barrier: 88.6 ± 0.7 kcal/mol
reaction energy: +18.6 ± 0.7 kcal/mol

reactant: CCC1(C)NCOC1=S
product: C=NC(C)(CC)C(O)=S
barrier: 31.2 ± 0.6 kcal/mol
reaction energy: +9.2 ± 0.6 kcal/mol

reactant: CCC1(C)NCOC1=S
product: C=C.CC1=C([S-])OC[NH2+]1
barrier: 71.3 ± 0.6 kcal/mol
reaction energy: +68.7 ± 0.6 kcal/mol

reactant: CCC1(C)NCOC1=S
product: CC.Cc1[nH+]coc1[S-]
barrier: 71.6 ± 2.1 kcal/mol
reaction energy: +27.7 ± 0.6 kcal/mol

reactant: CCC1(C)NCOC1=S
product: C[CH-]C1(C)[NH2+]COC1=S
barrier: 78.7 ± 0.6 kcal/mol
reaction energy: +75.1 ± 0.6 kcal/mol

reactant: CCC1(C)NCOC1=S
product: C/C=C(/C)C(=S)OCN
barrier: 79.2 ± 0.6 kcal/mol
reaction energy: +14.7 ± 0.6 kcal/mol

reactant: CCC1(C)NCOC1=S
product: CCC(C)(C=S)NC=O
barrier: 80.5 ± 0.6 kcal/mol
reaction energy: -2.0 ± 0.7 kcal/mol

reactant: NOCC1(Br)CN1
product: Br.NOCC1=NC1
barrier: 42.3 ± 0.5 kcal/mol
reaction energy: +27.4 ± 0.5 kcal/mol

reactant: NOCC1(Br)CN1
product: [CH2-]/[NH+]=C(/Br)CON
barrier: 45.1 ± 0.5 kcal/mol
reaction energy: +23.4 ± 0.5 kcal/mol

reactant: NOCC1(Br)CN1
product: N=C(CBr)CON
barrier: 51.9 ± 0.5 kcal/mol
reaction energy: -17.1 ± 0.5 kcal/mol

reactant: NOCC1(Br)CN1
product: C/N=C(\Br)CON
barrier: 61.5 ± 0.5 kcal/mol
reaction energy: -13.8 ± 0.5 kcal/mol